Dissociation, calculated reaction energy and barrier (electronic energies, gas phase; products in contact; closed-shell steps only; machine-learned potential)

(reaction energy, barrier; kcal/mol)
- CCO/C(N)=C(/CCl)C(C)N → C=C(C(=[NH2+])OCC)C(C)N.[Cl-]: 0 ± 1, 9 ± 1
- N[C@@H](Br)OC[C@@H]1C=C(Cl)C1 → [Br-].[NH2+]=COCC1C=C(Cl)C1: 7 ± 1, 12 ± 1
- COCO/C(C)=[O+]\CS → C=[SH+].COCOC(C)=O: 11 ± 1, 12 ± 1
- CNC(Cl)C(C)(C)O → C/[NH+]=C/C(C)(C)O.[Cl-]: 6 ± 1, 12 ± 1
- C=C(C)OC(N)Br → C=C(C)OC=[NH2+].[Br-]: 7 ± 1, 14 ± 1
- CNCC(=S)CC(N)(S)Br → CNCC(=S)CC(=[NH2+])S.[Br-]: -6 ± 1, 19 ± 1
- CC/C(O)=C/OC(C)N=O → CC/C(O)=C/[O-].CC=[N+]=O: 19 ± 2, 33 ± 2
- N=N/C(Cl)=C/N → N=[N+]=C=CN.[Cl-]: 35 ± 1, 36 ± 1
- CCCC(C)(OSNC)SCl → CCC/C(C)=[S+]/Cl.CNS[O-]: 40 ± 2, 42 ± 2
- COC(C)(CO)SN → C/[O+]=C(\C)CO.N[S-]: 54 ± 2, 57 ± 2
- CN(C)C(C)(C)C(N)=C=O → CC(C)=[N+](C)C.NC#C[O-]: 64 ± 2, 69 ± 2